Calculated relative energies of isomers, kJ/mol (gas phase, electronic energies; best shapes found)

isomer,energy
O=NC1=[Si]2CC12N=O,0
C=C=C(N=O)[Si]1=NO1,17 ± 9
O=NC1=C2C[Si]21N=O,52 ± 9
O=[N+]=C1[C@]23C[Si@]12N3[O-],62 ± 9

isomer,energy
C[C@H]1CC[C@](C)(F)ON1,0
C/C(F)=C/CC(C)NO,77 ± 3
C=C(F)CCC(C)NO,85 ± 3

isomer,energy
CC(N=C=S)OCP,0
CC(OCP)SC#N,25 ± 2
CC1OCPN[C]S1,116 ± 2

isomer,energy
COCON=O,0
COC[N+](=O)[O-],8 ± 2
ON1COCO1,20 ± 2
CO/C=[N+](\[O-])O,73 ± 2

isomer,energy
CC(C=O)C(Cl)=C=O,0
CCC(=O)OC#CCl,90 ± 2
C/C=C/OC(Cl)=C=O,105 ± 2
CC(=O)COC#CCl,161 ± 2
CC(C=O)OC#CCl,175 ± 2
C=CC(O)OC#CCl,196 ± 2
C[C@H]1O[C@@H]1OC#CCl,244 ± 2

isomer,energy
N#CC(=O)OC(F)C=S,0
N#CC(=S)OC(F)C=O,29 ± 3
N#C[C@]12O[C@@H](F)[C@H](O1)S2,99 ± 3

isomer,energy
C=C[C@]1(N)C=C[C@](C)(S)[C@H]1C,0
C=CC(N)(C=C)C(C)C(C)=S,75 ± 3
C=C[C@]1(N)[C@@H](C)[C@]1(C)C(C)=S,77 ± 3
C=CC(N)(C=C)/C(C)=C(\C)S,97 ± 3
C=CC([NH3+])(C=C)/C(C)=C(\C)[S-],251 ± 3

isomer,energy
C[C@]1(O)CC[C@@H](C=O)N1,0
C/C(O)=C/CC(O)C=N,47 ± 3
C=CC(C)(O)N/C=C\O,104 ± 3
C=CC(C)(O)[NH2+]/C=C\[O-],173 ± 3

isomer,energy
CCOCC=C=O,0
C=C=C(O)OCC,78 ± 1
CCOCC#CO,133 ± 1

isomer,energy
CC(=O)COCC(F)F,0
O=CCCOCC(F)F,17 ± 3
OC/C=C/OCC(F)F,56 ± 3
OC[C@H]1CO[C@@H]1C(F)F,57 ± 3
FC(F)COCC1CO1,112 ± 3
FC(F)COCC1[CH-][OH+]1,398 ± 3